Calculated start, saddle point and product (electronic energies, gas phase; from a machine-learned potential, ±0.4 kcal/mol)

OC#CN1CS1 → OC=C=NC=S

9
reactant, positions in Å
O -0.77 1.68 2.24
C -0.24 0.84 1.37
C 0.19 0.11 0.52
N 0.73 -0.79 -0.35
C 0.00 -0.99 -1.58
S 1.51 -0.05 -1.82
H -0.35 1.55 3.10
H 0.02 -2.01 -1.94
H -0.93 -0.44 -1.69

9
transition state, 55.0 kcal/mol above the reactant
O -0.84 1.52 1.49
C -0.47 0.52 0.75
C 0.35 -0.60 1.04
N 0.56 -1.31 0.04
C 0.27 -0.73 -1.26
S 1.42 0.37 -1.87
H -0.36 1.53 2.33
H -0.13 -1.46 -1.96
H -0.63 0.08 -0.70

9
product, -35.4 kcal/mol relative to the reactant
O -0.69 1.69 1.58
C -1.14 0.61 0.86
C -0.36 -0.30 0.31
N 0.36 -1.20 -0.13
C 1.03 -1.15 -1.35
S 2.14 -0.04 -1.74
H 0.26 1.73 1.53
H 0.79 -1.99 -1.99
H -2.21 0.55 0.77

Changing bonds at start, saddle and product (Å; atoms numbered as listed): N4–S6 1.82, 2.68, 2.67; C5–H9 1.08, 1.33, 4.22; C2–H9 3.39, 1.53, 1.08


N[C@H]1C[C@H]1C=O → N=CC/C=C\O

13
reactant, positions in Å
N 0.46 0.50 1.64
C -0.62 0.21 0.77
C -0.76 0.94 -0.51
C -0.46 -0.55 -0.59
C 0.89 -0.96 -0.95
O 1.88 -0.26 -0.82
H 1.31 0.68 1.10
H 0.65 -0.28 2.25
H -1.53 -0.05 1.29
H 0.06 1.58 -0.79
H -1.74 1.26 -0.83
H -1.26 -1.22 -0.87
H 1.00 -1.99 -1.32

13
transition state, 11.3 kcal/mol above the reactant
N 0.58 0.49 1.52
C -0.61 0.43 0.99
C -0.80 0.82 -0.42
C -0.47 -0.55 -0.97
C 0.84 -0.97 -0.94
O 1.81 -0.30 -0.43
H 1.36 0.34 0.73
H 0.70 0.01 2.40
H -1.44 0.01 1.55
H -0.08 1.58 -0.73
H -1.82 1.13 -0.64
H -1.25 -1.19 -1.34
H 1.07 -1.95 -1.36

13
product, -4.2 kcal/mol relative to the reactant
N 0.49 0.66 1.71
C -0.65 0.47 1.18
C -0.82 0.68 -0.29
C -0.42 -0.57 -1.04
C 0.84 -1.01 -1.08
O 1.91 -0.47 -0.45
H 1.61 0.13 0.26
H 0.50 0.42 2.70
H -1.50 0.09 1.75
H -0.18 1.51 -0.59
H -1.85 0.94 -0.52
H -1.17 -1.12 -1.59
H 1.12 -1.88 -1.67

Changing bonds at start, saddle and product (Å; atoms numbered as listed): N1–H7 1.01, 1.12, 1.90; C2–C4 1.57, 2.18, 2.46; O6–H7 2.21, 1.41, 0.98